Computed reactions, easiest found (gas phase, no zero-point energy; closed-shell steps only; from a machine-learned potential, ±0.8 kcal/mol)

product, reaction energy, barrier (kcal/mol)

CC[C@@]1(C)CCC[C@H]1C(=O)F
C/C=C(/C)CCC/C=C(\O)F	+38.6	62.9
C=C(CC)CCC/C=C(/O)F	+40.6	64.2